Easiest reactions found, calculated (gas phase, no zero-point energy; products apart, ions in contact; closed-shell steps only; machine-learned potential)

Reactant: C#CCCBr
Product: Br.C#CC=C
Reaction energy: 0.84 ± 0.02 eV
Barrier: 2.61 ± 0.02 eV

Reactant: C#CCCBr
Product: BrC=C1CC1
Reaction energy: 0.25 ± 0.02 eV
Barrier: 3.19 ± 0.09 eV

Reactant: C#CCCBr
Product: C#CC(C)Br
Reaction energy: 0.04 ± 0.02 eV
Barrier: 3.25 ± 0.02 eV

Reactant: C#CCCBr
Product: C=C=CCBr
Reaction energy: -0.02 ± 0.02 eV
Barrier: 3.49 ± 0.09 eV

Reactant: N#CCBr
Product: C=C=NBr
Reaction energy: 1.76 ± 0.01 eV
Barrier: 2.57 ± 0.09 eV

Reactant: N#CCBr
Product: BrC1=NC1
Reaction energy: 1.74 ± 0.01 eV
Barrier: 3.31 ± 0.09 eV

Reactant: N#CCBr
Product: BrC1C=N1
Reaction energy: 1.72 ± 0.01 eV
Barrier: 3.71 ± 0.01 eV

Reactant: NC(=O)CBr
Product: N=C(O)CBr
Reaction energy: 0.52 ± 0.02 eV
Barrier: 2.05 ± 0.02 eV

Reactant: NC(=O)CBr
Product: N/C(O)=C\Br
Reaction energy: 1.00 ± 0.02 eV
Barrier: 2.75 ± 0.02 eV

Reactant: NC(=O)CBr
Product: N.O=C=CBr
Reaction energy: 1.92 ± 0.02 eV
Barrier: 3.40 ± 0.02 eV

Reactant: NC(=O)CBr
Product: CBr.N=C=O
Reaction energy: 0.66 ± 0.02 eV
Barrier: 3.73 ± 0.02 eV

Reactant: COCCBr
Product: Br.C=COC
Reaction energy: 0.70 ± 0.02 eV
Barrier: 2.62 ± 0.02 eV

Reactant: COCCBr
Product: COC(C)Br
Reaction energy: -0.28 ± 0.02 eV
Barrier: 2.69 ± 0.02 eV

Reactant: COCCBr
Product: C=CBr.CO
Reaction energy: 0.81 ± 0.02 eV
Barrier: 3.09 ± 0.02 eV

Reactant: COCCBr
Product: C=[O+]CC.[Br-]
Reaction energy: 2.89 ± 0.09 eV
Barrier: 3.55 ± 0.02 eV

Reactant: COCCBr
Product: C.O=CCBr
Reaction energy: 0.05 ± 0.02 eV
Barrier: 3.85 ± 0.09 eV

Reactant: COCCBr
Product: CO/C=C\Br.[H][H]
Reaction energy: 1.58 ± 0.02 eV
Barrier: 4.42 ± 0.02 eV

Reactant: CP(C)CBr
Product: CCP(C)Br
Reaction energy: -0.70 ± 0.02 eV
Barrier: 2.58 ± 0.02 eV

Reactant: CP(C)CBr
Product: Br.CP1CC1
Reaction energy: 1.02 ± 0.02 eV
Barrier: 3.08 ± 0.02 eV

Reactant: CP(C)CBr
Product: C=PC.CBr
Reaction energy: 1.37 ± 0.02 eV
Barrier: 4.24 ± 0.02 eV

Reactant: OB(O)CBr
Product: CBr.O=BO
Reaction energy: 1.20 ± 0.02 eV
Barrier: 3.26 ± 0.02 eV

Reactant: OB(O)CBr
Product: Br.OB1CO1
Reaction energy: 2.43 ± 0.02 eV
Barrier: 3.42 ± 0.02 eV

Reactant: OB(O)CBr
Product: OB1OC1Br.[H][H]
Reaction energy: 3.14 ± 0.02 eV
Barrier: 5.02 ± 0.02 eV